Computed reactions and their energies (electronic energies, gas phase; reactants and products apart; closed-shell steps only)

Start: FC1=COCN1.O=C(F)C(=O)CCN=S
→ O=C(CCN=S)C(=O)C1OCNC1(F)F: ΔE = -30.3 ± 2.3 kcal/mol

---

Start: CCNC(O)COC(=O)O
→ CCN.O=CCOC(=O)O: ΔE = 17.7 ± 0.7 kcal/mol
→ CCNC(=O)OCC=O.O: ΔE = 8.4 ± 0.7 kcal/mol  (loss of water)
→ CCNC(O)CO.O=C=O: ΔE = -0.8 ± 0.7 kcal/mol  (loss of carbon dioxide)
→ CC/N=C\COC(=O)O.O: ΔE = 16.1 ± 0.7 kcal/mol  (loss of water)
→ CCNC1COC(=O)O1.O: ΔE = 6.6 ± 0.7 kcal/mol  (loss of water)
→ CC[NH2+]C(O)[CH-]OC(=O)O: ΔE = 52.8 ± 0.7 kcal/mol  ([1,3] hydrogen shift)

---

Start: C=C1CNCON1S
→ C/C(CNC=O)=N\S: ΔE = -60.5 ± 0.6 kcal/mol
→ C=C(CNCO)N=S: ΔE = -11.8 ± 2.1 kcal/mol

---

Start: C[BH-](C)[n+]1ccccc1F
→ CB(C)N1C=CC=CC1F: ΔE = -14.7 ± 0.7 kcal/mol  ([1,3] hydrogen shift)
→ CB(C)N1CC=CC=C1F: ΔE = -6.5 ± 0.7 kcal/mol  ([1,3] hydrogen shift)
→ CBN1C=CC=CC1(C)F: ΔE = -6.2 ± 0.7 kcal/mol  ([1,3] shift of a group)
→ CBCC1(F)C=CCC=N1: ΔE = 27.4 ± 0.7 kcal/mol

---

Start: CC(S)C(=C=S)C(=N)CCl
→ C[C@H]1S[C@]1(C=S)C(=N)CCl: ΔE = 1.7 ± 0.7 kcal/mol
→ CC=S.N=C(C#CS)CCl: ΔE = 40.8 ± 0.7 kcal/mol
→ CC1SC(S)=C1C(=N)CCl: ΔE = -6.2 ± 0.7 kcal/mol
→ C[C@H]([S-])[C@H](C#[S+])C(=N)CCl: ΔE = 45.6 ± 2.1 kcal/mol  ([1,3] hydrogen shift)
→ CC(S)C(=C=S)/C(N)=C\Cl: ΔE = 6.8 ± 0.7 kcal/mol  ([1,3] hydrogen shift)

---

Start: CC(P)N(C)C.N=CSN=C=O
→ CC(PO/C=N/SC=N)N(C)C: ΔE = -10.5 ± 0.8 kcal/mol  (addition)